Computed reactions, easiest found (gas phase, no zero-point energy; products apart)

Start: NCCC(O)(F)CN

| product | reaction energy (kcal/mol) | barrier (kcal/mol) |
|---|---|---|
| F.NCCC(=O)CN | 12.1 ± 0.6 | 43.7 ± 0.6 |
| F.NC/C=C(\O)CN | 19.0 ± 0.6 | 45.7 ± 0.6 |
| C=CC(O)(F)CN.N | 16.2 ± 0.6 | 67.4 ± 0.6 |
| NC/C=C(\F)CN.O | 26.1 ± 0.6 | 79.4 ± 0.6 |
| N/C=C(\F)CCN.O | 22.7 ± 0.6 | 84.2 ± 0.6 |
| N/C=C(/F)CCN.O | 23.2 ± 0.6 | 85.9 ± 0.6 |
| C=N.CC(O)(F)CN | 23.7 ± 0.6 | 86.0 ± 2.1 |

Start: O=C1NCC1CBr

| product | reaction energy (kcal/mol) | barrier (kcal/mol) |
|---|---|---|
| C=[NH+]/C([O-])=C/CBr | 33.3 ± 0.5 | 52.0 ± 0.5 |
| C=CCBr.N=C=O | 10.5 ± 0.5 | 53.4 ± 0.5 |
| C=CCNC(=O)Br | -2.1 ± 0.5 | 54.9 ± 0.5 |
| OC1=NCC1CBr | 16.3 ± 0.5 | 65.7 ± 0.5 |
| C=N.O=C=CCBr | 39.9 ± 0.5 | 67.6 ± 0.5 |
| O=C1NCCC1Br | -17.6 ± 0.5 | 70.4 ± 0.5 |
| NCC(=C=O)CBr | 16.2 ± 0.5 | 79.7 ± 0.5 |
| OC1=C(CBr)CN1 | 30.1 ± 0.5 | 88.8 ± 0.5 |
| O=CN1CC1CBr | 20.8 ± 0.5 | 97.7 ± 0.5 |
| O=C=NCCCBr | -8.0 ± 0.5 | 100.3 ± 0.6 |